Computed reactions and their energies (gas phase, no zero-point energy; products apart, ions in contact; closed-shell steps only; machine-learned potential)

# CN1CNCC1C#N

| product | reaction energy (kcal/mol) |
|---|---|
| C=NCC(C#N)NC | 9.3 ± 0.6 |
| C=NCNCC=C=N | 33.2 ± 0.6 |
| C=NCN(C)C=C=N | 41.8 ± 0.6 |
| [C]1NCN2CNCC12 | 33.7 ± 0.6 |
| C[NH+]1CN[CH-]C1C#N | 69.3 ± 0.6 |
| CN1CN2CC1C2=N | 38.2 ± 0.6 |

# N#Cc1ccc(C(CN)N=O)cc1

| product | reaction energy (kcal/mol) |
|---|---|
| C=N.N#Cc1ccc(/C=N/O)cc1 | 5.4 ± 0.9 |
| C=N.N#CC1=CC/C(=C\N=O)C=C1 | 48.8 ± 0.9 |
| N#Cc1ccc(/C(CN)=N/O)cc1 | -18.2 ± 0.9 |
| N#CC1=CC=C2[C@@H](N=O)CN[C@@H]2C1 | 21.5 ± 0.9 |

# O=P([O-])(O)OCCCO

| product | reaction energy (kcal/mol) |
|---|---|
| O=P(=O)[O-].OCCCO | 19.5 ± 0.6 |
| C=CCO.O=P([O-])(O)O | 12.2 ± 0.6 |
| C=CCOP(=O)([O-])O.O | 12.0 ± 0.6 |

# C=C(C)BC

| product | reaction energy (kcal/mol) |
|---|---|
| CB1CC1C | 14.0 ± 0.3 |
| C.C=C1BC1 | 52.3 ± 0.3 |

# C/C(CN)=C(/O)F

| product | reaction energy (kcal/mol) |
|---|---|
| C=C(C)C(=O)F.N | -5.4 ± 0.5 |
| CC(=C=O)CN.F | 14.9 ± 0.5 |
| C/C(=C/N)C(=O)F.[H][H] | 3.3 ± 0.5 |
| CC(CN)C(=O)F | -18.6 ± 0.5 |
| C/C=C(/O)F.C=N | 28.8 ± 0.5 |

# C=CC(=C)C(=O)CC=S

| product | reaction energy (kcal/mol) |
|---|---|
| C=CSCC(=C=O)C=C | 6.4 ± 0.6 |
| O=C1CC2CC=C1CS2 | 9.0 ± 0.6 |
| C=C1CCSC=CC1=O | -19.3 ± 0.6 |
| O=C(CC=S)C1=CCC1 | 5.1 ± 0.6 |
| C=C=C1CSCCC1=O | -6.7 ± 0.6 |
| C=CC1=C2CC(O2)SC1 | 36.7 ± 0.6 |